[1,3] hydrogen shift, calculated barrier and reaction energy (electronic energies, gas phase; closed-shell steps only; machine-learned potential, ±0.6 kcal/mol)

barrier, reaction energy in kcal/mol
O=C(F)N(CO)OS | O=C(F)[NH+](CO)O[S-] | 45 | +42
CC(C(=O)[O-])C(F)(F)F | C/C(=C(\[O-])O)C(F)(F)F | 46 | +17
O=C([O-])CCC1CC1 | [O-]/C(O)=C\CC1CC1 | 55 | +24
N#CCC(CN)C(=O)[O-] | N#CC/C(CN)=C(\[O-])O | 55 | +21
CC(C(=O)[O-])S(C)(=O)=O | C=S(=O)(O)C(C)C(=O)[O-] | 67 | +50
CC1=NC(O)CNC1 | C=C1CNCC(O)N1 | 69 | +5